Computed reactant, transition state and product (electronic energies, gas phase; from a machine-learned potential, ±1.3 kcal/mol)

CON1CC(C)CS1 → CO/N=C\C(C)CS

19
reactant, positions in Å
C 1.598 0.584 -2.282
O 0.614 0.488 -1.272
N 0.419 -0.920 -0.978
C -0.905 -0.978 -0.349
C -0.850 -0.441 1.102
C -1.447 0.955 1.232
C 0.627 -0.458 1.540
S 1.515 -1.394 0.262
H 1.695 1.643 -2.501
H 1.287 0.039 -3.172
H 2.555 0.195 -1.929
H -1.190 -2.027 -0.361
H -1.592 -0.411 -0.974
H -1.411 -1.129 1.735
H -0.898 1.654 0.603
H -1.400 1.306 2.263
H -2.491 0.963 0.922
H 0.779 -0.945 2.501
H 1.026 0.554 1.585

19
transition state, 50.0 kcal/mol above the reactant
C 1.331 1.171 -2.197
O 0.624 0.579 -1.110
N -0.061 -0.505 -1.575
C -0.768 -1.151 -0.476
C -0.690 -0.616 0.953
C -1.323 0.763 1.130
C 0.714 -0.644 1.555
S 1.518 -2.246 1.577
H 1.831 2.043 -1.788
H 0.630 1.463 -2.977
H 2.056 0.466 -2.595
H -0.425 -2.190 -0.481
H -1.819 -1.180 -0.780
H -1.288 -1.328 1.530
H -0.740 1.534 0.633
H -1.393 1.014 2.189
H -2.330 0.778 0.714
H 0.681 -0.309 2.596
H 1.382 0.041 1.032

19
product, -1.6 kcal/mol relative to the reactant
C 1.359 0.992 -2.264
O 0.705 0.499 -1.104
N -0.234 -0.454 -1.509
C -0.930 -0.892 -0.530
C -0.892 -0.487 0.921
C -1.458 0.926 1.100
C 0.491 -0.592 1.561
S 1.253 -2.231 1.434
H 2.144 1.650 -1.903
H 0.663 1.553 -2.888
H 1.790 0.174 -2.837
H 1.472 -2.195 0.114
H -1.653 -1.636 -0.841
H -1.540 -1.190 1.446
H -0.841 1.652 0.578
H -1.487 1.186 2.159
H -2.472 0.988 0.709
H 0.395 -0.413 2.632
H 1.168 0.151 1.152

Changing bonds at start, saddle and product (Å; atoms numbered as listed): N3–S8 1.72, 3.93, 3.75; C4–H12 1.09, 1.09, 2.81; S8–H12 2.85, 2.83, 1.34